Calculated reaction path (gas phase, no zero-point energy; from a machine-learned potential, ±0.03 eV)

CC12CC[B-]1(C#[O+])N2 → C=C1CCB(C=O)N1

Reactant (Å):
C -1.13 -1.21 0.81
C -0.33 -0.42 -0.17
C -0.77 0.88 -0.83
C 0.65 1.54 -0.91
B 1.22 0.23 -0.20
N 0.70 -1.00 -0.94
C 1.79 0.04 1.14
O 2.17 -0.13 2.22
H -0.50 -1.88 1.39
H -1.67 -0.56 1.49
H -1.87 -1.82 0.27
H -1.42 1.44 -0.16
H -1.27 0.73 -1.78
H 0.70 2.47 -0.36
H 1.01 1.69 -1.93
H 0.99 -1.89 -0.53

Transition state (Å), 1.95 eV above it:
C -0.96 -1.20 0.77
C -0.57 -0.50 -0.40
C -0.77 0.97 -0.80
C 0.71 1.49 -0.89
B 1.02 0.07 -0.29
N 0.50 -1.04 -1.17
C 1.20 -0.26 1.25
O 1.54 0.29 2.23
H 0.32 -1.33 1.36
H -1.62 -0.71 1.48
H -1.12 -2.28 0.70
H -1.32 1.50 -0.02
H -1.30 1.04 -1.75
H 0.88 2.35 -0.25
H 1.04 1.69 -1.91
H 0.73 -1.96 -0.81

Product (Å), at -1.64 eV:
C -2.16 -1.30 -0.37
C -1.09 -0.51 -0.21
C -1.00 0.99 -0.39
C 0.47 1.39 -0.14
B 1.15 0.03 0.24
N 0.19 -0.98 0.17
C 2.66 -0.27 0.64
O 3.51 0.60 0.71
H 2.97 -1.32 0.86
H -3.10 -0.87 -0.67
H -2.11 -2.36 -0.21
H -1.67 1.47 0.32
H -1.34 1.26 -1.39
H 0.57 2.13 0.65
H 0.93 1.83 -1.03
H 0.30 -1.96 0.35

Changing bonds at start, saddle and product (Å; atoms numbered as listed): C1-H9 1.09, 1.41, 5.27; C2-B5 1.68, 1.70, 2.35; C7-H9 3.00, 1.39, 1.11


C#COC(=C)NCN → C=C=NCN.C=C=O (loss of ketene)

Reactant (Å):
C 0.94 -0.43 -2.61
C 0.26 0.29 -1.93
O -0.43 1.16 -1.23
C -1.11 0.69 -0.10
C -2.27 1.27 0.20
N -0.50 -0.36 0.54
C 0.86 -0.19 1.05
N 1.38 -1.51 1.33
H 1.50 -1.07 -3.24
H -2.77 1.04 1.12
H -2.72 1.97 -0.49
H -1.10 -0.83 1.20
H 1.42 0.38 0.31
H 0.86 0.38 1.99
H 2.26 -1.45 1.82
H 1.53 -2.00 0.46

Transition state (Å), 1.20 eV above it:
C 0.19 -1.25 -1.95
C -0.27 -0.09 -2.05
O -0.73 1.01 -1.79
C -1.22 0.61 0.36
C -2.15 1.50 0.52
N -0.39 -0.33 0.57
C 1.00 0.01 1.00
N 1.73 -1.22 1.08
H 0.49 -2.13 -2.47
H -2.71 1.51 1.45
H -2.38 2.20 -0.27
H -0.36 -1.07 -0.22
H 1.38 0.72 0.27
H 0.93 0.48 1.97
H 2.45 -1.17 1.78
H 2.14 -1.46 0.19

Product (Å), at -0.71 eV:
C 0.38 -1.69 -2.14
C 0.56 -0.41 -2.38
O 0.75 0.71 -2.60
C -1.49 0.72 0.88
C -2.60 1.19 1.40
N -0.50 0.25 0.36
C 0.84 0.52 0.90
N 1.51 -0.75 1.09
H 0.82 -2.41 -2.81
H -3.13 0.63 2.14
H -2.99 2.15 1.07
H -0.24 -1.98 -1.31
H 1.33 1.18 0.18
H 0.78 1.03 1.86
H 2.37 -0.62 1.60
H 1.73 -1.17 0.20

Bond lengths, start to saddle to product (Å; atoms in order): O3-C4 1.40, 2.24, 4.14; N6-H12 1.01, 1.09, 2.79; C1-H12 4.34, 1.82, 1.08


CN1[C@@H](N)[C@H](N)[C@@]1(F)C(=O)F → CN1[C@H]2NC(=O)[C@]1(F)[C@H]2N.F (loss of hydrogen fluoride)

Reactant (Å):
C 0.98 -1.55 1.07
N -0.06 -0.82 0.38
C -0.61 0.45 0.89
N 0.38 1.30 1.51
C -0.88 0.86 -0.57
N -2.27 0.76 -0.95
C 0.05 -0.32 -0.95
F -0.44 -1.19 -1.90
C 1.43 0.08 -1.44
O 1.83 1.16 -1.69
F 2.23 -1.00 -1.56
H 0.58 -1.91 2.02
H 1.87 -0.93 1.27
H 1.28 -2.41 0.47
H -1.51 0.28 1.50
H 0.10 2.27 1.45
H 0.49 1.08 2.49
H -0.48 1.83 -0.84
H -2.38 0.98 -1.93
H -2.60 -0.19 -0.82

Transition state (Å), 1.95 eV above it:
C 0.41 -1.81 1.07
N -0.31 -0.79 0.32
C -0.53 0.58 0.76
N 0.84 1.24 0.71
C -1.06 0.87 -0.66
N -2.41 0.46 -0.88
C 0.10 -0.19 -0.94
F 0.13 -0.95 -2.03
C 1.27 0.77 -0.73
O 1.88 1.43 -1.49
F 2.58 -0.20 0.45
H -0.25 -2.16 1.86
H 1.37 -1.49 1.47
H 0.59 -2.64 0.39
H -1.07 0.77 1.68
H 0.86 2.25 0.81
H 1.67 0.69 1.13
H -0.89 1.87 -1.04
H -2.66 0.58 -1.85
H -2.51 -0.52 -0.64

Product (Å), at 0.31 eV:
C 0.64 -1.76 0.64
N -0.36 -0.85 0.11
C -0.49 0.53 0.64
N 0.88 1.09 0.47
C -1.19 0.89 -0.69
N -2.56 0.49 -0.80
C -0.09 -0.14 -1.15
F -0.13 -0.82 -2.29
C 1.16 0.69 -0.87
O 2.09 1.01 -1.55
F 2.13 0.29 2.76
H 0.35 -2.06 1.64
H 1.65 -1.35 0.68
H 0.65 -2.64 0.00
H -0.93 0.67 1.62
H 1.00 2.08 0.64
H 1.83 0.52 1.91
H -1.06 1.91 -1.03
H -2.92 0.68 -1.72
H -2.65 -0.50 -0.60

Bond lengths, start to saddle to product (Å; atoms in order): N4-H17 1.01, 1.09, 1.81; C9-F11 1.35, 2.01, 3.77; N4-C9 3.36, 1.57, 1.42; F11-H17 4.87, 1.45, 0.94